Computed reactions, easiest found (gas phase, no zero-point energy; reactants and products apart; closed-shell steps only)

Start: C1COCNN1.CC1CSN1F
* CC(CN1CCOCN1)N(F)S, barrier 2.30 ± 0.04 eV, ΔE -0.50 ± 0.04 eV

* * *

Start: O=C(Cl)N1C=C1
* Clc1ncco1, barrier 0.86 ± 0.02 eV, ΔE -2.73 ± 0.02 eV
* O=C=N/C=C\Cl, barrier 1.20 ± 0.09 eV, ΔE -2.85 ± 0.02 eV

* * *

Start: F[C@@H]1[C@H]2[C@@H]([SiH3])[C@H]12
* F/C=C/C=C/[SiH3], barrier 2.47 ± 0.09 eV, ΔE -1.12 ± 0.02 eV
* F[C@@H]1C=C[C@H]1[SiH3], barrier 2.55 ± 0.02 eV, ΔE -0.60 ± 0.02 eV
* F[C@@H]1C[C@H]2[SiH2][C@H]21, barrier 2.96 ± 0.02 eV, ΔE -0.36 ± 0.02 eV
* F[C@H]1[C@@H]2C[SiH2][C@H]12, barrier 3.03 ± 0.02 eV, ΔE -0.86 ± 0.02 eV

* * *

Start: CCC(=C1OCO1)C(C)Br
* C=O.CCC(=C=O)C(C)Br, barrier 1.79 ± 0.03 eV, ΔE 0.14 ± 0.03 eV